Calculated reactions, lowest barriers found (electronic energies, gas phase; products apart)

{
 "reactant": "CCC[C@@H](F)[C@]12CN[C@H](C1)O2",
 "reactions_kj_mol": [
  {
   "product": "CCC[C@@H](F)[C@@]1([O-])CC=[NH+]C1",
   "reaction_energy": 67,
   "barrier": 95,
   "error": 3,
   "type": "ring opening"
  },
  {
   "product": "C=C(CNC=O)C(F)CCC",
   "reaction_energy": -116,
   "barrier": 213,
   "error": 9
  },
  {
   "product": "CCC[C@@H](F)[C@@]1(O)CC=NC1",
   "reaction_energy": -106,
   "barrier": 237,
   "error": 3
  }
 ]
}

---

{
 "reactant": "C/N=C(C)/C(=C\\O)C(C)=O",
 "reactions_kj_mol": [
  {
   "product": "CN/C(C)=C(\\C=O)C(C)=O",
   "reaction_energy": -28,
   "barrier": 2,
   "error": 3,
   "type": "[1,5] hydrogen shift"
  },
  {
   "product": "C=C([O-])C(=C/O)/C(C)=[NH+]/C",
   "reaction_energy": 201,
   "barrier": 203,
   "error": 3,
   "type": "[1,5] hydrogen shift"
  },
  {
   "product": "C.CN=C=C(C=O)C(C)=O",
   "reaction_energy": 110,
   "barrier": 306,
   "error": 3,
   "type": "loss of methane"
  }
 ]
}

---

{
 "reactant": "N#C/N=C\\N1C=COC1",
 "reactions_kj_mol": [
  {
   "product": "C=[O+][CH-]/C=N/C=N\\C#N",
   "reaction_energy": 185,
   "barrier": 199,
   "error": 3,
   "type": "ring opening"
  },
  {
   "product": "C1=N[C@@H]2OCN3[C@@H]2[C@H]3N=1",
   "reaction_energy": 175,
   "barrier": 216,
   "error": 3
  },
  {
   "product": "N=C1N=CN2COC=C12",
   "reaction_energy": 3,
   "barrier": 250,
   "error": 3
  },
  {
   "product": "N#C/N=C\\[N+]1=COC[CH-]1",
   "reaction_energy": 192,
   "barrier": 307,
   "error": 9,
   "type": "hydrogen shift"
  },
  {
   "product": "C1=N/C=C\\OC/N=C\\N=1",
   "reaction_energy": 67,
   "barrier": 343,
   "error": 3,
   "type": "[1,5] shift of a group"
  },
  {
   "product": "C1=N/C=C\\OC/N=C/N=1",
   "reaction_energy": 185,
   "barrier": 345,
   "error": 3,
   "type": "[1,5] shift of a group"
  }
 ]
}